Calculated reactions, lowest barriers found (gas phase, electronic energies; reactants and products apart; from a machine-learned potential)

reactant: O[C@@H]1[C@H]2[C@@H](C(F)F)[C@H]12
product: O=C[C@@H]1C[C@H]1C(F)F
barrier: 41.3 ± 0.6 kcal/mol
reaction energy: -30.5 ± 0.6 kcal/mol

reactant: CC1COB1N.NCOCl
product: CC(CO)B(N)NCOCl
barrier: 28.2 ± 0.7 kcal/mol
reaction energy: -17.6 ± 0.7 kcal/mol

reactant: CCC=C=C(C)CBr
product: Br.C=C(C)C#CCC
barrier: 44.0 ± 0.6 kcal/mol
reaction energy: +18.2 ± 0.6 kcal/mol

reactant: CCC=C=C(C)CBr
product: C#CC(C)CBr.C=C
barrier: 61.1 ± 0.6 kcal/mol
reaction energy: +30.7 ± 0.6 kcal/mol

reactant: CNC1=C(F)C=C=C1
product: C#C/C=C(/F)[C]NC
barrier: 23.8 ± 2.1 kcal/mol
reaction energy: +2.3 ± 2.1 kcal/mol

reactant: CNC1=C(F)C=C=C1
product: CNC1=C=CC=C1F
barrier: 56.2 ± 2.1 kcal/mol
reaction energy: +1.8 ± 2.1 kcal/mol

reactant: CNC1=C(F)C=C=C1
product: CNC1C#CC=C1F
barrier: 66.1 ± 2.1 kcal/mol
reaction energy: +28.5 ± 2.1 kcal/mol

reactant: CNC1=C(F)C=C=C1
product: C/N=C1\C=CC=C1F
barrier: 79.0 ± 2.1 kcal/mol
reaction energy: -56.6 ± 2.1 kcal/mol